Calculated reactions, lowest barriers found (gas phase, no zero-point energy; reactants and products apart; closed-shell steps only; machine-learned potential)

C/C=N\C(F)ONC

| product | reaction energy (kJ/mol) | barrier (kJ/mol) |
|---|---|---|
| C=C/N=C/ONC.F | 42 ± 2 | 200 ± 2 |
| C/C=N\C(O)F.C=N | -84 ± 2 | 249 ± 2 |
| C/C=N\C(=O)F.CN | -161 ± 2 | 284 ± 2 |
| C=N.CC=N.O=CF | -55 ± 2 | 299 ± 2 |

---

O[C@H]1[SiH2][C@@H]2C=N[C@H]1CC2

| product | reaction energy (kJ/mol) | barrier (kJ/mol) |
|---|---|---|
| O[C@@H]([SiH3])[C@@H]1CC=CC=N1 | 70 ± 3 | 310 ± 3 |
| [C-]#[N+][C@H]1CCC[SiH2][C@@H]1O | 54 ± 3 | 338 ± 3 |
| O=C[SiH2]C1C=NCCC1 | 50 ± 3 | 375 ± 3 |

---

CC/C=C(\C)Br.CP1CC1(O)Cl

| product | reaction energy (kJ/mol) | barrier (kJ/mol) |
|---|---|---|
| CCC[C@](C)(Br)O[C@]1(Cl)CP1C | -64 ± 4 | 192 ± 4 |
| CC[C@H](O[C@@]1(Cl)CP1C)[C@H](C)Br | -79 ± 4 | 195 ± 4 |

---

C[C@H](C(N)=O)[C@H]1CO1

| product | reaction energy (kJ/mol) | barrier (kJ/mol) |
|---|---|---|
| C/C=C(\N)OCC=O | 61 ± 2 | 191 ± 2 |
| C[C@H](C(=N)O)[C@H]1CO1 | 55 ± 2 | 198 ± 2 |
| CC(=O)C(C)C(N)=O | -118 ± 2 | 257 ± 9 |
| CC(CC=O)C(N)=O | -96 ± 2 | 260 ± 9 |
| C/C(=C/CO)C(N)=O | -48 ± 2 | 267 ± 2 |
| C/C(=C(\N)O)C1CO1 | 84 ± 2 | 298 ± 2 |
| C/C(=C(/[NH3+])[O-])C1CO1 | 168 ± 2 | 319 ± 2 |
| CCC1CO1.N=C=O | 74 ± 2 | 366 ± 2 |

---

C#CCC(C(C)=O)C(=O)[O-]

| product | reaction energy (kJ/mol) | barrier (kJ/mol) |
|---|---|---|
| C#CCC(C(=C)[O-])C(=O)O | 90 ± 2 | 99 ± 2 |
| [CH-]=C=CC(C(C)=O)C(=O)O | 114 ± 2 | 117 ± 2 |
| CC(=O)C1C[C-]=COC1=O | 113 ± 2 | 124 ± 2 |
| C#CC/C=C(/[O-])OC(C)=O | 91 ± 2 | 176 ± 2 |
| C#CC/C(C(=O)O)=C(/C)[O-] | 25 ± 2 | 180 ± 2 |

---

NNC1=C([O-])[NH2+]N=C1

| product | reaction energy (kJ/mol) | barrier (kJ/mol) |
|---|---|---|
| N/[NH+]=C1\C=NNC1[O-] | 72 ± 2 | 158 ± 3 |
| NNc1cn[nH]c1O | -111 ± 2 | 175 ± 2 |
| N[N-]C1=C(O)[NH2+]N=C1 | 149 ± 3 | 218 ± 2 |
| O[C-]1[NH2+]N=CC12NN2 | 253 ± 2 | 291 ± 3 |